Calculated reaction energies (gas phase, electronic energies; products apart; closed-shell steps only; machine-learned potential, ±0.6 kcal/mol)

Reactions of NCC1C=COC=C1
  C1=CCOC=C1.C=N   energy change +27 kcal/mol
  C=C1C=COC=C1.N   energy change +5 kcal/mol  (loss of ammonia)
  C#C.NC/C=C\C=O   energy change +49 kcal/mol  (retro-[4+2] cycloaddition)
  N[C@@H]1[C@H]2C=COC[C@@H]12   energy change +11 kcal/mol
  NCC1=C[C@@H]2O[C@@H]2C1   energy change +12 kcal/mol
  C1=COC=CC1.C=N   energy change +24 kcal/mol
  C=C/C(=C\C=O)CN   energy change +6 kcal/mol
Reactions of C1=CC(Oc2ccccc2)C=CO1
  O=C1C=CC=C[C@@H]1[C@@H]1C=CC=CO1   energy change +11 kcal/mol  ([3,3] sigmatropic shift)
  C#C.O=C/C=C/Oc1ccccc1   energy change +44 kcal/mol  (retro-[4+2] cycloaddition)
Reactions of C1=CC(Cc2ccccc2)C=CO1
  C1=C[C@@H]2[C@H](CO1)[C@H]2c1ccccc1   energy change +10 kcal/mol
  C=C/C(=C\C=O)Cc1ccccc1   energy change +4 kcal/mol
Reactions of FC(F)(F)OC1C=COC=C1
  C#C.O=C/C=C/OC(F)(F)F   energy change +49 kcal/mol  (retro-[4+2] cycloaddition)
  C#CC(CC=O)OC(F)(F)F   energy change +28 kcal/mol
  C=C/C(=C\C=O)OC(F)(F)F   energy change +9 kcal/mol
Reactions of Fc1ccc(C2C=COC=C2)cc1
  C#C.O=C/C=C/c1ccc(F)cc1   energy change +42 kcal/mol  (retro-[4+2] cycloaddition)
  C=C/C(=C\C=O)c1ccc(F)cc1   energy change +4 kcal/mol
Reactions of CCC1C=COC=C1
  C1=CCOC=C1.C=C   energy change +30 kcal/mol  (loss of ethylene)
  C#C.CC/C=C/C=O   energy change +44 kcal/mol  (retro-[4+2] cycloaddition)
  C#C.CC/C=C\C=O   energy change +47 kcal/mol  (retro-[4+2] cycloaddition)
  CCC1=C[C@@H]2O[C@@H]2C1   energy change +10 kcal/mol
  C=C/C(=C\C=O)CC   energy change +3 kcal/mol
Reactions of CC(=O)NC1C=COC=C1
  CC(=N)OC1C=CC=CO1   energy change +13 kcal/mol  ([3,3] sigmatropic shift)
  C=C(O)NC1C=COC=C1   energy change +25 kcal/mol  ([1,3] hydrogen shift)
  C=C=O.NC1C=COC=C1   energy change +42 kcal/mol  (loss of ketene)
  C.O=C=NC1C=COC=C1   energy change +16 kcal/mol  (loss of methane)
  CC1=N[C@@H]2C=COC[C@@H]2O1   energy change +5 kcal/mol
Reactions of C[Si](C)(C)C1C=COC=C1
  C1=CCOC=C1.C=[Si](C)C   energy change +55 kcal/mol
  C.C[Si](C)=C1C=COC=C1   energy change +41 kcal/mol  (loss of methane)
  C=CC1C=COC[Si]1(C)C   energy change +13 kcal/mol
  C.C=[Si](C)C1C=COC=C1   energy change +54 kcal/mol  (loss of methane)
  C/C=C\C1C=CO[Si]1(C)C   energy change -23 kcal/mol
Reactions of CC#CC1C=COC=C1
  C=C=C1[C@H]2C=COC[C@@H]12   energy change +21 kcal/mol
  C#CC.C1=CC=COC=1   energy change +66 kcal/mol
Reactions of CC(C)C1C=COC=C1
  C#C.CC(C)/C=C\C=O   energy change +46 kcal/mol  (retro-[4+2] cycloaddition)
  C=C/C(=C\C=O)C(C)C   energy change +4 kcal/mol
Reactions of CN(C)C1C=COC=C1
  C1=CCOC=C1.C=NC   energy change +19 kcal/mol
  CN(C)C1=C[C@@H]2O[C@@H]2C1   energy change +6 kcal/mol
  C=C/C(=C\C=O)N(C)C   energy change -2 kcal/mol
  CN1C[C@@H]2C[C@H]1C=CO2   energy change -12 kcal/mol
Reactions of BrC1C=COC=C1
  BrC1C=CC=CO1   energy change +1 kcal/mol  ([1,3] shift of a group)
  BrC1=CC=COC1   energy change +6 kcal/mol
  C#C.O=C/C=C\Br   energy change +53 kcal/mol  (retro-[4+2] cycloaddition)
  BrC1=C[C@@H]2O[C@@H]2C1   energy change +16 kcal/mol